Hydrogen shift, carried by another molecule, calculated barrier and reaction energy (gas phase, electronic energies; reactants and products apart; closed-shell steps only; machine-learned potential)

barrier, reaction energy in kJ/mol
CC=C=O.N | CC#CO.N | 190 ± 1 | 121 ± 1
CC=C=O.CO | CC#CO.CO | 250 ± 1 | 121 ± 1
C#[N+][O-].O=C=CCc1ccc(Cl)cc1 | O=C=CCc1ccc(Cl)cc1.[C-]#[N+]O | 266 ± 4 | 61 ± 4
CC=C=O.CS | CC#CO.CS | 281 ± 2 | 121 ± 2